Lowest calculated barriers found (electronic energies, gas phase; closed-shell steps only; machine-learned potential)

product, reaction energy, barrier (kcal/mol)

CCC1(C)CC=C(O)C1
CCC1(C)CCC(=O)C1	-11.5 ± 0.4	63.9 ± 0.4  ([1,3] hydrogen shift)
C=C(O)[C@@H]1C[C@@]1(C)CC	21.1 ± 0.4	74.2 ± 2.0  ([1,3] shift of a group)
CCC(C)(C)CC=C=O	10.6 ± 0.4	85.2 ± 0.4